Computed reactions and their energies (gas phase, electronic energies; reactants and products apart; closed-shell steps only; ±0.7 kcal/mol)

product, reaction energy (kcal/mol)

Start: CC1=C[C@H](N)[C@@]1(C)[C@@H](C)N
CC(/C=C/N)=C(/C)C(C)N	-8  (ring opening)
CC(/C=C\N)=C(\C)C(C)N	-11  (ring opening)
C[C@@H](N)[C@@]1(C)[C@@H](C)[C@@H]2N[C@@H]21	16
C=C(C)[C@@](C)(C=N)[C@@H](C)N	-7
Start: C1OCS[SiH2]1.N=CC1CCO1
C1C[C@H](CN[Si@H]2COCS2)O1	-45  (addition)
N[C@H]([C@H]1CCO1)[Si@@H]1COCS1	-27  (addition)
N=CCCCO[SiH]1COCS1	-67
CC[C@H](C=N)O[Si@@H]1COCS1	-70
CC[C@H](C=N)O[Si@H]1COCS1	-70
N=CC1CCCOCS[SiH2]O1	-60
Start: C=[N+]1[BH2-]C1(C)N.CCC1N=CS1
C=[N+]1[BH2-][C@]1(C)N[C@@H]1N[C@@H](CC)S1	-15  (addition)
Start: C=CN1CCCC1=O
C/C=[N+]1/CCC=C1[O-]	36  ([1,5] hydrogen shift)
C#C.OC1=NCCC1	53  (loss of acetylene)
C=CN1CCC=C1O	28  ([1,3] hydrogen shift)
C=CCC(=O)/N=C\C	24
C=C/N=C/CCC=O	32
Start: C=C1CCO1.S=C1C=C(Br)N1
S=C1N[C@]2(Br)C[C@@]3(CCO3)[C@H]12	-37  ([2+2] cycloaddition)
C[C@]1([C@H]2C(=S)N=C2Br)CCO1	-34  (addition)
C[C@]1([C@@H]2C(=S)N=C2Br)CCO1	-35  (addition)
Start: N=C(N)C(Cl)(Br)C#CS
NC(N)(Br)C(Cl)=C=C=S	-5
N=C(N)C(Br)=C=C(S)Cl	-8  ([1,3] shift of a group)
N.N#CC(Cl)(Br)C#CS	19  (loss of ammonia)
Start: C=CC(N)OC/C=C/C
C/C=C/C=O.C/C=C/N	1
C=CC(N)=O.C=CCC	-13
CC1CC=C(N)OCC1	-21
C/C=C/CO.C=CC=N	13
C=C[C@H]1N[C@H](CC)CO1	-12
C=CC(N)O.C=CC=C	13  (loss of butadiene)
Start: C=CC(CC(=O)O)OC/C=C\SC
C.C=CC(CC(=O)O)O/C=C/C=S	11  (loss of methane)
Start: CC[C@H]1NNPN1[C@H](C)O
CC=O.CCC1NNPN1	13  (loss of acetaldehyde)
Start: CO/C(C)=C1\C=CC1
C=CC=C=C(C)OC	5  (ring opening)
CC(=O)C1(C)C=CC1	-24  ([1,3] shift of a group)
COC(C)C1=CC=C1	35  ([1,5] hydrogen shift)
Start: C=C(C(=O)CN)C(C)CC
CC[C@H](C)[C@]1(C)NCC1=O	7
C[C@H]1CCC[C@H]1C(=O)CN	-14
Start: N[C@H]1C[C@H](/N=C/S)N2C[C@@H]2N1
N[C@H]1C[C@H](NC=S)N2C[C@@H]2N1	-8  ([1,3] hydrogen shift)
N[C@H]1CC=N[C@H](C/N=C\S)N1	-20
N=CC[C@H](/N=C/S)N1C[C@@H]1N	8
N[C@@H](C/C=N/CS)N[C@H]1C=N1	21
C[C@H](/N=C/S)N1C[C@@H]1/N=C/N	-2